Calculated reactions (gas phase, electronic energies; ±0.6 kcal/mol)

reactant: C[C:1](C)(C(N)=[C:3]=O)[F:2]
product: C[C:1](C)=C(N)[C:3](=O)[F:2]
bonds: broken C1-F2; formed F2-C3
barrier: 38.3 kcal/mol

reactant: C[C:2](C(N)=C=O)([CH3:1])[F:3]
product: C[C:2](C(N)=C=O)=[CH2:1].[FH:3]
bonds: broken C1-H4, C2-F3; formed F3-H4
barrier: 48.6 kcal/mol

reactant: C[C:2](F)([CH3:1])[C:3](N)=C=[O:4]
product: C[C:2](F)=[CH2:1].N[C:3]#C[OH:4]
bonds: broken C1-H5, C2-C3; formed O4-H5
barrier: 71.0 kcal/mol

reactant: C[C:2](F)(C(N)=[C:3]=O)[CH3:1]
product: C/[C:2](F)=C(\N)[C:3](=O)[CH3:1]
bonds: broken C1-C2; formed C1-C3
barrier: 72.0 kcal/mol

reactant: CC(C)(F)[C:1]([NH2:2])=[C:3]=O
product: CC(C)(F)[CH:1]=[NH:2].[O+]#[C-:3]
bonds: broken C1-C3, N2-H4; formed C1-H4
barrier: 75.5 kcal/mol

reactant: CC(F)(C(N)=[C:2]=[O:3])[CH3:1]
product: CC1(F)C(N)=[C:2]([OH:3])[CH2:1]1
bonds: broken C1-H4; formed C1-C2, O3-H4
barrier: 80.3 kcal/mol